[1,3] hydrogen shift, calculated (electronic energies, gas phase; closed-shell steps only; ±3 kJ/mol)

reaction energy in kJ/mol
- CO[C@@H](F)C(=O)[C@]1(N)O[C@H]1N → CO/C(F)=C(\O)[C@]1(N)O[C@H]1N: +51
- COC(C=S)C(C)(C)O → CO/C(=C/S)C(C)(C)O: +1
- CCC(=O)C(C)ONC → CC/C(O)=C(/C)ONC: +53
- CC(C)=NNC(C)N → C=C(C)NNC(C)N: +44
- CCC1(F)[BH-](C)[NH2+]C1N=N → CCC1(F)[BH-](C)[NH2+]/C1=N/N: -19
- CN(COC(=O)F)NS → C[NH+](COC(=O)F)N[S-]: +121